Calculated reactions, lowest barriers found (gas phase, no zero-point energy; products apart; closed-shell steps only; machine-learned potential)

**O=CC(=O)c1ccncc1**
→ O=Cc1ccncc1.[C-]#[O+]: activation energy 60.2 ± 0.7 kcal/mol   ΔE -2.2 ± 0.7 kcal/mol
→ O[C]c1ccncc1.[C-]#[O+]: activation energy 60.7 ± 0.7 kcal/mol   ΔE +55.2 ± 0.7 kcal/mol
→ O=CC1=C2C=CN=CC2O1: activation energy 69.8 ± 0.7 kcal/mol   ΔE +60.6 ± 0.7 kcal/mol
→ O=C1C(=O)C2C=NCC=C12: activation energy 103.2 ± 0.7 kcal/mol   ΔE +36.9 ± 0.7 kcal/mol
**O=C(Br)C(=O)c1ccc(F)cc1**
→ O=C(Br)C1=C2C=CC(F)=CC2O1: activation energy 65.2 ± 0.8 kcal/mol   ΔE +57.9 ± 0.8 kcal/mol
→ O=C(Br)C(=O)C1=CCC(F)=C=C1: activation energy 112.8 ± 0.8 kcal/mol   ΔE +76.2 ± 0.9 kcal/mol
**C=CC(=O)C(=O)O**
→ C=CC1(O)OC1=O: activation energy 34.0 ± 0.3 kcal/mol   ΔE +31.0 ± 0.3 kcal/mol
→ O=C(O)C1=CCO1: activation energy 55.4 ± 0.3 kcal/mol   ΔE +26.9 ± 0.3 kcal/mol
→ C=C=C(O)C(=O)O: activation energy 78.7 ± 0.3 kcal/mol   ΔE +20.0 ± 0.3 kcal/mol
**C=CCC(=O)C(=O)c1cccs1**
→ O=C(c1cccs1)C1C=CCO1: activation energy 67.1 ± 0.8 kcal/mol   ΔE +3.0 ± 0.8 kcal/mol
→ C=C/C=C(/O)C(=O)c1cccs1: activation energy 69.1 ± 0.8 kcal/mol   ΔE +2.6 ± 0.8 kcal/mol
**N#Cc1ccc(C(=O)C=O)cc1**
→ N#Cc1ccc([C]O)cc1.[C-]#[O+]: activation energy 60.4 ± 0.8 kcal/mol   ΔE +56.2 ± 0.8 kcal/mol
**CC#CC(=O)C=O**
→ CC=C=C=O.[C-]#[O+]: activation energy 38.3 ± 0.3 kcal/mol   ΔE +0.2 ± 0.3 kcal/mol
→ C=C=C1C(=O)C1O: activation energy 61.7 ± 0.3 kcal/mol   ΔE +40.1 ± 0.3 kcal/mol
→ C=C=C=C(O)C=O: activation energy 64.1 ± 0.3 kcal/mol   ΔE +14.6 ± 0.3 kcal/mol
→ C=C=C=C=O.C=O: activation energy 81.2 ± 0.3 kcal/mol   ΔE +34.6 ± 0.3 kcal/mol
**Nc1ccc(C(=O)C=O)cc1**
→ Nc1ccc([C]O)cc1.[C-]#[O+]: activation energy 60.1 ± 0.8 kcal/mol   ΔE +54.0 ± 0.8 kcal/mol
→ N=C1C=CC(C(=O)C=O)=CC1: activation energy 81.8 ± 0.8 kcal/mol   ΔE +29.1 ± 0.8 kcal/mol
**O=C(O)C(=O)C(=O)c1ccc(Cl)cc1**
→ O=C1C(=O)[C@]2(O)O[C@@H]3C=C1[C@H]2C=C3Cl: activation energy 75.7 ± 1.0 kcal/mol   ΔE +64.8 ± 1.0 kcal/mol
→ O=C1OC2(C=CC(Cl)=CC2)C(=O)C1=O: activation energy 76.1 ± 1.0 kcal/mol   ΔE +35.0 ± 1.0 kcal/mol